Easiest reactions found, calculated (gas phase, electronic energies; reactants and products apart; closed-shell steps only; machine-learned potential, ±0.8 kcal/mol)

Reactant: C[C@@H](O/N=C\Cl)[C@@](C)(N)F
Product: CC(=N)C(C)O/N=C\Cl.F
Barrier: 47.9 kcal/mol
Reaction energy: 16.6 kcal/mol

Reactant: C[C@@H](O/N=C\Cl)[C@@](C)(N)F
Product: C[C@@H](ON[C]Cl)[C@@](C)(N)F
Barrier: 73.7 kcal/mol
Reaction energy: 37.9 kcal/mol

Reactant: CNN(C)C=S.NOCCNS
Product: CNNC.NOCCNSC=S
Barrier: 45.2 kcal/mol
Reaction energy: 11.1 kcal/mol

Reactant: C/C=C1/CB1C.O[C@@H]1N[C@H]1CCl
Product: C/C=C1/C[B-]1(C)[NH2+]C(C=O)CCl
Barrier: 39.3 kcal/mol
Reaction energy: -46.6 kcal/mol